Isomers by computed energy, kJ/mol (electronic energies, gas phase; best shapes found; ±3 kJ/mol)

| isomer | energy |
|---|---|
| CCC1=C/C(=C\N=O)C1=O | 0 |
| CC[C@@]12C[C@]1(C#[N+][O-])C2=O | 76 |
| C=C(CC)C(=O)C#CN=O | 110 |

| isomer | energy |
|---|---|
| C/C=C(/N)N[SiH2]C | 0 |
| C[SiH2]C(C)C(=N)N | 17 |
| C[SiH2]C(C)=C(N)N | 43 |

| isomer | energy |
|---|---|
| CC(=O)NCC(C)N=N | 0 |
| COC1(C)NCC=NN1 | 72 |
| CO/C(C)=N/N=C\CN | 88 |
| CO/C(C)=N/C/C=N\N | 94 |
| CO/C(C)=N\N=C/CN | 114 |
| CO/C(C)=N\CCN=N | 135 |
| COC1(C)NC[C]NN1 | 243 |

| isomer | energy |
|---|---|
| CC(C)N(C=O)CF | 0 |
| CC(C)/N=C/OCF | 68 |
| CCC/N=C/OCF | 77 |